[R]C(N)(O)CCC#N (loss of water): computed barriers for 7 substituents R (gas phase, no zero-point energy; products apart; closed-shell steps only; lowest routes found; from a machine-learned potential, ±3 kJ/mol)

R = 2-furyl: N#CCCC(N)(O)c1ccco1 → N#CCCC(=N)c1ccco1.O

barrier, reaction energy (kJ/mol)
R = tert-butyl, 219, 41
R = 2-furyl, 227, 35
R = H, 236, 55
R = hydroxymethyl, 242, 57
R = propargyl, 242, 56
R = cyanomethyl, 244, 62
R = trifluoromethoxy, 255, 57